Calculated reactions (electronic energies, gas phase; products apart; machine-learned potential)

CC1=CO[NH:1][CH:2]1[F:3]>>Cc1co[n:1][cH:2]1.[FH:3]
broken N1–H4, C2–F3; formed F3–H4
Ea = 27.3 ± 0.5 kcal/mol; ΔE -14.3 ± 0.5 kcal/mol

C[C:1]1=C[O:2][NH:3]C1F>>C[C@@:1]1(C=[O:2])[C@H](F)[NH:3]1
broken O2–N3; formed C1–N3
Ea = 33.9 ± 2.1 kcal/mol; ΔE -17.1 ± 0.5 kcal/mol

C[C:1]1=C[O:2][NH:3]C1F>>C[C@:1]1(C=[O:2])[C@H](F)[NH:3]1
broken O2–N3; formed C1–N3
Ea = 35.9 ± 2.1 kcal/mol; ΔE -19.1 ± 0.5 kcal/mol